Computed reactions and barriers (electronic energies, gas phase; products apart; closed-shell steps only; from a machine-learned potential)

reactant: C[C:1]1(N)C=C([S-])C(=[NH2+])[NH:2]1
product: C/[C:1](N)=C\C(=S)C(N)=[NH:2]
bonds: broken C1–N2
barrier: 80 ± 3 kJ/mol
reaction energy: 12 ± 3 kJ/mol

reactant: C[C:1]1(N)C=C([S-])C(=[NH2+])[NH:2]1
product: C/[C:1](N)=C/C(=S)C(N)=[NH:2]
bonds: broken C1–N2
barrier: 99 ± 3 kJ/mol
reaction energy: -17 ± 3 kJ/mol

reactant: CC1(N)C=C([S-])C(=[NH2+:2])[NH:1]1
product: CC1(N)C=C([S-])C(=[NH:2])[NH2+:1]1
bonds: broken N2–H3; formed N1–H3
barrier: 272 ± 3 kJ/mol
reaction energy: 108 ± 3 kJ/mol

reactant: CC1(N)[NH:1]C(=[NH2+])C([S-])=[CH:2]1
product: CC1(N)[N:1]=C(N)C(=S)[CH2:2]1
bonds: broken N1–H3; formed C2–H3
barrier: 291 ± 3 kJ/mol
reaction energy: -28 ± 3 kJ/mol

reactant: O=[C:1]=C1CC[CH:2]1[F:3]
product: O=[C:1](C1=[CH:2]CC1)[F:3]
bonds: broken C2–F3; formed C1–F3
barrier: 193 ± 2 kJ/mol
reaction energy: -76 ± 2 kJ/mol

reactant: O=[C:1]=C1C(F)[CH2:3][CH2:2]1
product: O=[C:1]1C(=[CH2:2])C(F)[CH2:3]1
bonds: broken C2–C3; formed C1–C3
barrier: 234 ± 9 kJ/mol
reaction energy: -25 ± 2 kJ/mol

reactant: O=C=C1C[CH2:1][CH:2]1[F:3]
product: O=C=C1C[CH:1]=[CH:2]1.[FH:3]
bonds: broken C1–H4, C2–F3; formed F3–H4
barrier: 246 ± 2 kJ/mol
reaction energy: 75 ± 2 kJ/mol

reactant: O=[C:1]=[C:2]1C[CH2:3]C1F
product: F[C@H]1[C@@H:2]2C[C@H:3]12.[O+]#[C-:1]
bonds: broken C1–C2, C3–H4; formed C2–C3, C2–H4
barrier: 337 ± 2 kJ/mol
reaction energy: 72 ± 2 kJ/mol

reactant: O=[C:1]=[C:2]1C[CH2:3]C1F
product: F[C@H]1[C@H:2]2C[C@@H:3]12.[O+]#[C-:1]
bonds: broken C1–C2, C3–H4; formed C2–C3, C2–H4
barrier: 347 ± 2 kJ/mol
reaction energy: 72 ± 2 kJ/mol

reactant: O=[C:1]=C1C(F)C[CH2:2]1
product: O=[CH:1]C1=[CH:2]CC1F
bonds: broken C2–H3; formed C1–H3
barrier: 350 ± 2 kJ/mol
reaction energy: 3 ± 2 kJ/mol

reactant: N=C=N[C:1]#C[CH2:2][CH:3]1C[NH:4]1
product: C1[CH:3]=[N:4]1.N=C=N[CH:1]=C=[CH2:2]
bonds: broken C2–C3, N4–H5; formed C1–H5
barrier: 228 ± 3 kJ/mol
reaction energy: 130 ± 3 kJ/mol

reactant: N=C=N[C:1]#C[CH2:2][CH:3]1[CH2:4][NH:5]1
product: N=C=N[C:1](=C=[CH2:2])[CH2:4][CH:3]=[NH:5]
bonds: broken C2–C3, C4–N5; formed C1–C4
barrier: 231 ± 3 kJ/mol
reaction energy: -84 ± 3 kJ/mol

reactant: N=C=NC#CC[CH:1]1[CH2:2][NH:3]1
product: N=C=NC#CC/[CH:1]=[N:3]/[CH3:2]
bonds: broken C1–C2, N3–H4; formed C2–H4
barrier: 283 ± 3 kJ/mol
reaction energy: -46 ± 3 kJ/mol

reactant: C(=NC#[C:2]CC1CN1)=[NH:1]
product: C(=NC#[N:1])=[CH:2]CC1CN1
bonds: broken N1–H3; formed C2–H3
barrier: 291 ± 3 kJ/mol
reaction energy: -53 ± 3 kJ/mol

reactant: N=[C:1]=NC#C[CH2:2]C1CN1
product: N=[CH:1]N=C=C=[CH:2]C1CN1
bonds: broken C2–H3; formed C1–H3
barrier: 322 ± 3 kJ/mol
reaction energy: 26 ± 3 kJ/mol

reactant: C[C@]1(F)NSC[C@@:1]1([NH2:2])[OH:3]
product: CC1(F)NSC[C:1]1=[O:3].[NH3:2]
bonds: broken C1–N2, O3–H4; formed N2–H4
barrier: 175 ± 3 kJ/mol
reaction energy: 60 ± 3 kJ/mol

reactant: C[C@@:1]1([F:2])[C@](N)(O)CS[NH:3]1
product: C[C:1]1=[N:3]SCC1(N)O.[FH:2]
bonds: broken C1–F2, N3–H4; formed F2–H4
barrier: 219 ± 3 kJ/mol
reaction energy: 26 ± 3 kJ/mol

reactant: C[C@]1(F)NSC[C@@:1]1([NH2:2])[OH:3]
product: CC1(F)NSC[C:1]1=[NH:2].[OH2:3]
bonds: broken C1–O3, N2–H4; formed O3–H4
barrier: 255 ± 3 kJ/mol
reaction energy: 69 ± 3 kJ/mol

reactant: C[C@]1(F)NS[CH2:1][C@@:2]1(N)[OH:3]
product: CC(F)(NS[CH3:1])[C:2](N)=[O:3]
bonds: broken C1–C2, O3–H4; formed C1–H4
barrier: 292 ± 3 kJ/mol
reaction energy: -34 ± 3 kJ/mol

reactant: C[C@]1(F)NS[CH2:1][C@@:2]1(N)[OH:3]
product: CC1(F)NS[CH:1]=[C:2]1N.[OH2:3]
bonds: broken C1–H4, C2–O3; formed O3–H4
barrier: 295 ± 3 kJ/mol
reaction energy: 65 ± 3 kJ/mol

reactant: C[C@:1]1(F)NSC[C@@:2]1(N)[OH:3]
product: C[CH:1](F)NSC[C:2](N)=[O:3]
bonds: broken C1–C2, O3–H4; formed C1–H4
barrier: 328 ± 3 kJ/mol
reaction energy: -31 ± 3 kJ/mol

reactant: S=[C:1]1C=C[C:2]12NO2
product: S=[C:1]=C/C=[C:2]1\NO1
bonds: broken C1–C2
barrier: 139 ± 2 kJ/mol
reaction energy: 27 ± 2 kJ/mol

reactant: S=[C:1]1C=[CH:2][C:3]12[NH:4][O:5]2
product: S=[C:1]=C[CH:2]1[C:3](=[NH:4])[O:5]1
bonds: broken C1–C3, N4–O5; formed C2–O5
barrier: 145 ± 9 kJ/mol
reaction energy: -134 ± 2 kJ/mol

reactant: S=[C:1]1C=C[C:2]12[NH:3][O:4]2
product: S=[C:1]1C=C[C:2](=[O:4])[NH:3]1
bonds: broken C1–C2, N3–O4; formed C1–N3
barrier: 151 ± 9 kJ/mol
reaction energy: -423 ± 2 kJ/mol

reactant: S=C1C=C[C:1]12N[O:2]2
product: S=C1C=C/[C:1]1=[NH+]/[O-:2]
bonds: broken C1–O2
barrier: 172 ± 9 kJ/mol
reaction energy: -4 ± 2 kJ/mol

reactant: C[C@H:1]1SCCC[C@@H:2]1[Cl:3]
product: C[C:1]1=[CH:2]CCCS1.[ClH:3]
bonds: broken C1–H4, C2–Cl3; formed Cl3–H4
barrier: 242 ± 2 kJ/mol
reaction energy: 73 ± 2 kJ/mol